Calculated reactions, lowest barriers found (gas phase, no zero-point energy; reactants and products apart; closed-shell steps only; from a machine-learned potential)

{
 "reactant": "CO[C@@]1(Cl)CP[C@H](S)C1",
 "reactions_kcal_mol": [
  {
   "product": "COC1=CC(S)PC1.Cl",
   "barrier": 35,
   "reaction_energy": 15,
   "error": 1,
   "type": "loss of hydrogen chloride"
  },
  {
   "product": "COC1=CPC(S)C1.Cl",
   "barrier": 36,
   "reaction_energy": 15,
   "error": 1,
   "type": "loss of hydrogen chloride"
  },
  {
   "product": "COC1(Cl)CC=PC1.S",
   "barrier": 62,
   "reaction_energy": 18,
   "error": 1,
   "type": "loss of hydrogen sulfide"
  },
  {
   "product": "COC1(Cl)C=CPC1.S",
   "barrier": 66,
   "reaction_energy": 19,
   "error": 1,
   "type": "loss of hydrogen sulfide"
  },
  {
   "product": "CO.SC1CC(Cl)=CP1",
   "barrier": 71,
   "reaction_energy": 20,
   "error": 1,
   "type": "loss of methanol"
  },
  {
   "product": "CCl.O=C1CPC(S)C1",
   "barrier": 74,
   "reaction_energy": 3,
   "error": 1,
   "type": "loss of chloromethane"
  }
 ]
}

{
 "reactant": "O=C=C(Cl)C=O.O=C=NC(=O)O",
 "reactions_kcal_mol": [
  {
   "product": "O=C=N[C@@]1(O)OC(=O)[C@]1(Cl)C=O",
   "barrier": 30,
   "reaction_energy": -7,
   "error": 1,
   "type": "[2+2] cycloaddition"
  }
 ]
}

{
 "reactant": "C[C@@H]1C=C[C@]1(Cl)N(F)Br",
 "reactions_kcal_mol": [
  {
   "product": "C/C=C/C=C(/Cl)N(F)Br",
   "barrier": 31,
   "reaction_energy": -4,
   "error": 1,
   "type": "ring opening"
  }
 ]
}

{
 "reactant": "C[SiH](C)[C@@H]1[C@H]2CN[C@H]21",
 "reactions_kcal_mol": [
  {
   "product": "C[SiH](C)C1=CC1CN",
   "barrier": 64,
   "reaction_energy": 7,
   "error": 1
  },
  {
   "product": "C[SiH](C)CC1C=NC1",
   "barrier": 89,
   "reaction_energy": -13,
   "error": 1
  },
  {
   "product": "C/N=C\\C=C\\[SiH](C)C",
   "barrier": 110,
   "reaction_energy": -20,
   "error": 2
  }
 ]
}

{
 "reactant": "C=CCSC=S.CSO",
 "reactions_kcal_mol": [
  {
   "product": "C=CCSC(S)OSC",
   "barrier": 33,
   "reaction_energy": -7,
   "error": 1,
   "type": "addition"
  },
  {
   "product": "C=CCSC=S.C[SH]=O",
   "barrier": 56,
   "reaction_energy": 12,
   "error": 1,
   "type": "hydrogen shift, carried by another molecule"
  }
 ]
}

{
 "reactant": "C=C/C(=C\\Br)C(=C)F",
 "reactions_kcal_mol": [
  {
   "product": "C=CC1=C(F)CC1Br",
   "barrier": 36,
   "reaction_energy": 2,
   "error": 1,
   "type": "ring closure (ring of 4)"
  },
  {
   "product": "C=C(F)C1=CCC1Br",
   "barrier": 49,
   "reaction_energy": 3,
   "error": 1,
   "type": "ring closure (ring of 4)"
  },
  {
   "product": "C#C/C(C=C)=C/Br.F",
   "barrier": 74,
   "reaction_energy": 25,
   "error": 1,
   "type": "loss of hydrogen fluoride"
  },
  {
   "product": "C#C.CC(F)=C=CBr",
   "barrier": 85,
   "reaction_energy": 56,
   "error": 1,
   "type": "loss of acetylene"
  }
 ]
}